Isomers, calculated energies in kcal/mol (electronic energies, gas phase; best shapes found; ±0.6 kcal/mol)

C=C(C)C(N)F  0
CC(C)=C(N)F  1
C/C(=C\F)CN  9
CC1(C)NC1F  14
C[C@]1(N)C[C@@H]1F  16

---

COC1=CC(C)CC1=S  0
CO[C@@]12C[C@@H](CC1=S)C2  18
COC1=CC(CC=S)C1  32
CO[C@@]12C[C@@H](C=C1S)C2  33
C=C(S)C1(OC)C=CC1  38

---

C=C1CC2CCON2S1  0
O=NS[C@]12CCC[C@H]1C2  5
C=C(CC1CC1)SN=O  25
O=NCC(=S)CC1CC1  28

---

C=C(F)C#CC=S  0
C=C(C#CF)C=S  15
F[C@H]1C2=C(C=S)[C@@H]21  40
F[C]C1=C(C=S)C1  70

---

C=CC(C)(C)C(C)=O  0
CC(C)=CCCC=O  4
C=CC(C)(C)CC=O  7
C=COCC=C(C)C  21
C=CC(C)(C)C1CO1  28

---

CC1(C(=S)C(=O)O)[BH2-][NH+]=C1  0
BC(C)(C=N)C(=S)C(=O)O  28
BC1(C)CNOC(=O)C1=S  55
C[C@]12BO[C@@]1([C]S)ONC2  74

---

C[C@H]1CN=C[C@H](O)O1  0
CC(O)C/N=C\C=O  12
C/C=C/N=C\C(O)O  12
C[C@H]1CN[C@@H]2O[C@@H]2O1  14
C=CC/N=C\C(O)O  19

---

O=NSCO  0
O=NC(O)S  2
OCON=S  7
O=NOCS  11

---

CP(C)C(=N)CC=O  0
CP(C)N=C=CCO  9
CP(C)C1=NOCC1  21
C/C=C(\N=O)P(C)C  45
C=CC(N=O)P(C)C  49

---

CC1=NC(=S)/C(=N\N)C1  0
CC1=C/C(=N/N)C(S)=N1  8
CC1=NC(=S)C(NN)=C1  10
CC1=NC(S)=C(N=N)C1  11
CC1C=C(N=N)C(S)=N1  17